Calculated reactions, lowest barriers found (gas phase, no zero-point energy; reactants and products apart; closed-shell steps only; from a machine-learned potential)

O=C(O)/C=C\CCl
1. OC(O)=C/C=C/Cl; Ea = 166 ± 2 kJ/mol   reaction energy 87 ± 2 kJ/mol
2. OC1=CC(CCl)O1; Ea = 255 ± 2 kJ/mol   reaction energy 160 ± 2 kJ/mol
3. O.O=C=C/C=C/Cl; Ea = 260 ± 2 kJ/mol   reaction energy 146 ± 2 kJ/mol
4. O=C(O)[C@H]1C[C@H]1Cl; Ea = 269 ± 9 kJ/mol   reaction energy 32 ± 2 kJ/mol
5. C=CCCl.O=C=O; Ea = 302 ± 2 kJ/mol   reaction energy -17 ± 2 kJ/mol
6. C=C=CC(=O)O.Cl; Ea = 315 ± 2 kJ/mol   reaction energy 117 ± 2 kJ/mol
7. OC(O)=C=CCCl; Ea = 325 ± 2 kJ/mol   reaction energy 180 ± 2 kJ/mol

* * *

CC1C=C(C(=O)F)O1
1. C/C=C/C(=O)C(=O)F; Ea = 108 ± 2 kJ/mol   reaction energy -93 ± 2 kJ/mol
2. C/C=C\C(=O)C(=O)F; Ea = 132 ± 2 kJ/mol   reaction energy -85 ± 2 kJ/mol
3. C#CC(=O)F.CC=O; Ea = 267 ± 2 kJ/mol   reaction energy 87 ± 2 kJ/mol
4. CC1=C/C(=C(/O)F)O1; Ea = 338 ± 2 kJ/mol   reaction energy 98 ± 2 kJ/mol

* * *

ClC/C=C/c1ccncc1
1. C=C/C=C1/C=CN=CC1Cl; Ea = 261 ± 9 kJ/mol   reaction energy 115 ± 3 kJ/mol

* * *

CN=C=C(N)CN
1. C=C(N)/C(N)=N/C; Ea = 208 ± 2 kJ/mol   reaction energy -124 ± 2 kJ/mol
2. C=N/[C-]=C(\[NH3+])CN; Ea = 248 ± 2 kJ/mol   reaction energy 187 ± 2 kJ/mol
3. CN.CN=C=C=N; Ea = 507 ± 2 kJ/mol   reaction energy 167 ± 2 kJ/mol

* * *

C/N=C1/CC1=S.F[SiH]1CCC1
1. C/N=C1/CC1S[Si]1(F)CCC1; Ea = 87 ± 3 kJ/mol   reaction energy -231 ± 3 kJ/mol
2. CNC1=C(S[Si]2(F)CCC2)C1; Ea = 118 ± 4 kJ/mol   reaction energy -184 ± 3 kJ/mol
3. C/N=C1/C[C@]12CCC[Si@H](F)S2; Ea = 127 ± 4 kJ/mol   reaction energy -292 ± 3 kJ/mol

* * *

C=C1OCCC(F)C1=S
1. FC1CCOC2=C1SC2; Ea = 131 ± 9 kJ/mol   reaction energy 1 ± 3 kJ/mol
2. C=C1OCC=CC1=S.F; Ea = 249 ± 3 kJ/mol   reaction energy 26 ± 3 kJ/mol
3. C=C=C(S)C(F)CC=O; Ea = 255 ± 3 kJ/mol   reaction energy 73 ± 3 kJ/mol
4. C=COC(=C)/C(S)=C\F; Ea = 261 ± 3 kJ/mol   reaction energy 94 ± 3 kJ/mol
5. C=CC(F)C(=S)C(C)=O; Ea = 272 ± 3 kJ/mol   reaction energy 3 ± 3 kJ/mol